Calculated start, saddle point and product (gas phase, electronic energies; machine-learned potential, ±0.8 kcal/mol)

O=C(CF)C(=O)c1ccncc1 → O=C(/C(O)=C\F)c1ccncc1 ([1,3] hydrogen shift)

Reactant (Å):
O -0.030 -1.907 -1.809
C -0.343 -0.745 -1.888
C 0.343 0.321 -1.031
O 0.841 1.251 -1.628
C -1.325 -0.225 -2.915
F -2.099 0.757 -2.329
C 0.430 0.155 0.441
C -0.184 -0.896 1.114
C -0.082 -0.940 2.500
N 0.575 -0.032 3.224
C 1.162 0.971 2.562
C 1.119 1.110 1.183
H -0.786 0.209 -3.756
H -1.963 -1.040 -3.246
H -0.721 -1.670 0.585
H -0.549 -1.744 3.055
H 1.687 1.696 3.169
H 1.600 1.940 0.685

Transition state (Å), 72.7 kcal/mol above it:
O -0.067 -1.721 -2.055
C -0.361 -0.478 -1.923
C 0.480 0.430 -1.059
O 1.148 1.269 -1.621
C -1.483 -0.216 -2.747
F -2.315 0.818 -2.448
C 0.461 0.245 0.413
C -0.244 -0.786 1.022
C -0.202 -0.882 2.410
N 0.476 -0.038 3.188
C 1.146 0.952 2.586
C 1.172 1.137 1.214
H -1.202 -0.221 -3.800
H -1.203 -1.688 -2.631
H -0.803 -1.510 0.447
H -0.733 -1.676 2.917
H 1.685 1.624 3.240
H 1.724 1.948 0.762

Product (Å), at 11.4 kcal/mol:
O -0.011 -1.571 -1.741
C -0.399 -0.276 -1.965
C 0.151 0.708 -0.984
O 0.468 1.820 -1.347
C -1.201 0.067 -2.977
F -1.589 1.322 -3.188
C 0.291 0.297 0.446
C -0.445 -0.735 1.019
C -0.282 -0.990 2.376
N 0.554 -0.311 3.165
C 1.255 0.678 2.600
C 1.154 1.024 1.260
H -1.610 -0.640 -3.687
H -0.334 -2.132 -2.451
H -1.130 -1.329 0.436
H -0.847 -1.780 2.853
H 1.926 1.217 3.255
H 1.728 1.840 0.846

Changing bonds at start, saddle and product (Å; atoms numbered as listed): C5–H14 1.09, 1.50, 2.42; O1–H14 2.56, 1.27, 0.96


C=CC(=O)C=O → CC=C=O.[C-]#[O+] (loss of carbon monoxide)

Reactant (Å):
O -1.796 0.143 2.037
C -1.214 0.063 0.988
C 0.288 0.378 0.890
O 0.853 0.831 1.860
C 1.010 0.136 -0.375
C 0.488 -0.405 -1.481
H -1.741 -0.229 0.068
H 2.051 0.433 -0.346
H -0.542 -0.721 -1.553
H 1.100 -0.550 -2.359

Transition state (Å), 43.1 kcal/mol above it:
O -1.412 -0.800 1.884
C -0.932 -0.230 0.995
C 0.356 0.797 0.878
O 0.538 1.587 1.761
C 0.948 0.337 -0.323
C 0.088 -0.292 -1.256
H -0.918 -0.581 -0.321
H 1.995 0.075 -0.256
H -0.640 0.306 -1.793
H 0.476 -1.122 -1.839

Product (Å), at -7.3 kcal/mol:
O -2.236 -0.898 2.956
C -1.978 -0.689 1.878
C 0.913 0.839 0.708
O 0.669 1.217 1.784
C 1.181 0.409 -0.503
C 0.138 -0.211 -1.394
H -0.829 -0.239 -0.899
H 2.204 0.528 -0.828
H 0.030 0.356 -2.318
H 0.409 -1.233 -1.656

Changing bonds at start, saddle and product (Å; atoms numbered as listed): C2–C3 1.54, 1.65, 3.47; C2–H7 1.10, 1.36, 3.04; C6–H7 2.72, 1.40, 1.09


CC(=C=O)Oc1ccccc1.[Cl-] → CC([O-])=C=O.Clc1ccccc1 (substitution at carbon)

Reactant (Å):
C 1.361 -0.272 -1.573
C 0.459 -1.080 -2.446
C 2.111 0.720 -2.014
O 2.810 1.570 -2.412
O 1.508 -0.577 -0.220
C 0.494 -0.187 0.631
C 0.686 -0.534 1.967
C -0.280 -0.196 2.906
C -1.434 0.478 2.512
C -1.606 0.811 1.173
C -0.644 0.491 0.218
H -0.593 -0.830 -2.294
H 0.639 -2.140 -2.257
H 0.676 -0.872 -3.493
H 1.587 -1.061 2.248
H -0.130 -0.462 3.943
H -2.190 0.733 3.241
H -2.500 1.315 0.833
H -0.837 0.756 -0.818
Cl -2.340 1.044 -2.700

Transition state (Å), 48.1 kcal/mol above it:
C 1.278 -0.261 -1.475
C 0.833 -0.203 -2.909
C 2.060 0.700 -0.995
O 2.850 1.483 -0.601
O 0.789 -1.189 -0.629
C -0.726 -0.733 0.126
C -0.716 -1.385 1.395
C -0.651 -0.652 2.562
C -0.684 0.748 2.560
C -0.822 1.387 1.330
C -0.886 0.682 0.137
H -0.231 0.023 -2.980
H 0.995 -1.176 -3.378
H 1.392 0.553 -3.466
H -0.703 -2.466 1.415
H -0.592 -1.188 3.503
H -0.646 1.311 3.481
H -0.906 2.467 1.291
H -1.042 1.202 -0.798
Cl -1.810 -1.594 -1.125

Product (Å), at 29.8 kcal/mol:
C 2.044 1.745 -0.962
C 1.850 1.574 -2.456
C 1.433 2.841 -0.408
O 1.429 3.945 0.076
O 2.484 0.738 -0.271
C -2.229 -1.537 0.158
C -2.337 -2.005 1.460
C -1.289 -1.752 2.341
C -0.168 -1.048 1.917
C -0.070 -0.587 0.606
C -1.117 -0.831 -0.279
H 1.156 0.755 -2.663
H 2.815 1.304 -2.891
H 1.478 2.482 -2.938
H -3.214 -2.552 1.769
H -1.359 -2.109 3.360
H 0.643 -0.858 2.606
H 0.833 -0.062 0.278
H -1.067 -0.477 -1.298
Cl -3.535 -1.852 -0.958

Bond lengths, start to saddle to product (Å; atoms in order): O5–C6 1.38, 1.75, 5.25; C6–Cl20 4.54, 1.86, 1.75